Computed barriers and reaction energies (gas phase, electronic energies; relative to separate molecules; from a machine-learned potential)

FS[S:1][N:2]=[C:3]1C[CH2:4]1 → FS[S:1][CH2:4]C[C:3]#[N:2] (rearrangement): broken S1–N2, C3–C4; formed S1–C4; energy change -43.8 ± 0.5 kcal/mol, activation energy 33.0 ± 2.1 kcal/mol

---

C(=[CH2:3])[OH:4].NC(=O)CC(=O)[CH:2]=[CH2:1] → NC(=O)CC(=O)[CH2:2][CH2:1][CH2:3]C=[O:4] (addition): broken O4–H5; formed C1–C3, C2–H5; energy change -32.4 ± 0.8 kcal/mol, activation energy 20.7 ± 0.8 kcal/mol

C(=[CH2:3])[OH:4].NC(=O)CC(=O)[CH:2]=[CH2:1] → NC(=O)CC(=O)[CH:2]([CH3:1])[CH2:3]C=[O:4] (addition): broken O4–H5; formed C1–H5, C2–C3; energy change -33.6 ± 0.8 kcal/mol, activation energy 25.6 ± 0.8 kcal/mol

NC(=O)CC(C=[CH2:1])=[O:2].OC=[CH2:3] → NC(=O)C/C(=C/[CH2:1]/[CH:3]=C\O)[OH:2] (addition): broken C3–H4; formed C1–C3, O2–H4; energy change -16.4 ± 0.8 kcal/mol, activation energy 31.5 ± 0.8 kcal/mol